Easiest reactions found, calculated (electronic energies, gas phase; products apart; closed-shell steps only; from a machine-learned potential)

Reactant: O=CC/C=C\B(O)O
Product: OB1OCC=CC1O
Barrier: 2.12 ± 0.03 eV
Reaction energy: 0.25 ± 0.02 eV

Reactant: O=CC/C=C\B(O)O
Product: O=C1C=CC1.OBO
Barrier: 3.43 ± 0.02 eV
Reaction energy: 1.49 ± 0.02 eV

Reactant: O=CC/C=C\B(O)O
Product: C/C=C\B(O)OC=O
Barrier: 3.50 ± 0.02 eV
Reaction energy: -0.26 ± 0.02 eV

---

Reactant: COc1ccc(C(C=O)/C=C/C(N)=O)cc1
Product: C=CC(C=O)c1ccc(OC)cc1.N=C=O
Barrier: 3.41 ± 0.05 eV
Reaction energy: 0.77 ± 0.05 eV

---

Reactant: CO/C=C/C(C=O)C(=O)O
Product: CO/C=C/C=C/O.O=C=O
Barrier: 1.24 ± 0.02 eV
Reaction energy: -0.08 ± 0.02 eV

Reactant: CO/C=C/C(C=O)C(=O)O
Product: COC1CC=CO1.O=C=O
Barrier: 1.70 ± 0.02 eV
Reaction energy: -0.58 ± 0.02 eV

Reactant: CO/C=C/C(C=O)C(=O)O
Product: CO/C=C/CC(=O)O.[C-]#[O+]
Barrier: 3.00 ± 0.02 eV
Reaction energy: -0.11 ± 0.02 eV

Reactant: CO/C=C/C(C=O)C(=O)O
Product: CO/C=C/C(=C=O)C=O.O
Barrier: 3.09 ± 0.02 eV
Reaction energy: 1.17 ± 0.02 eV

Reactant: CO/C=C/C(C=O)C(=O)O
Product: CO/C=C/CC=O.O=C=O
Barrier: 3.33 ± 0.02 eV
Reaction energy: -0.31 ± 0.02 eV